Isomers by computed energy, kcal/mol (gas phase, no zero-point energy; best shapes found; machine-learned potential, ±0.6 kcal/mol)

| isomer | energy |
|---|---|
| O=C1CCC([SiH3])N1O | 0.0 |
| O=CCC/C([SiH3])=N/O | 16.7 |
| O=C1CCC([SiH3])[NH+]1[O-] | 27.0 |
| O/N=C(\O)CCC=[SiH2] | 33.7 |

---

| isomer | energy |
|---|---|
| CC1=C(C)[C@H](CO)[C@H](C)[C@H]1O | 0.0 |
| C[C@H]1[C@@H]2[C@H](C)[C@](C)([C@@H]1O)[C@@H]2O | 10.6 |
| CCC(CO)/C(C)=C(/C)C=O | 11.8 |
| C/C=C(\C)[C@H](CO)[C@H](C)C=O | 14.2 |

---

| isomer | energy |
|---|---|
| COCSC1=CN[C@H](C)[C@@H]1N | 0.0 |
| CCN/C=C(\C=N)SCOC | 6.6 |
| COCS[C@@]12CN[C@H](C)[C@@H]1N2 | 12.9 |
| COCS[C@@]1(C=N)[C@@H](N)[C@H]1C | 17.2 |
| COCS[C@]12CN[C@H](C1)[C@@H]2N | 17.6 |

---

| isomer | energy |
|---|---|
| CCN1C=C(C)C(=N)OC1 | 0.0 |
| CCN1C=C(C)C=NOC1 | 40.5 |
| CC/N=C/C(C)=C\N1CO1 | 66.4 |

---

| isomer | energy |
|---|---|
| CNNC(C)(F)NC=O | 0.0 |
| CN1N[C@](C)(F)N[C@H]1O | 3.2 |
| CNNC(C)(F)/N=C/O | 10.7 |

---

| isomer | energy |
|---|---|
| CC1OCCC(S)=CS1 | 0.0 |
| CC1OCCC=C(S)S1 | 0.0 |
| C[C@H]1OCC[C@H](C=S)S1 | 0.8 |
| C[C@H]1OCC[C@@H]2S[C@H]2S1 | 10.7 |
| C=CS[C@@H]1S[C@H]1CCO | 13.6 |
| C=CCOC(C)SC=S | 15.6 |